Computed reactions and their energies (gas phase, no zero-point energy; relative to separate molecules; from a machine-learned potential, ±0.8 kcal/mol)

# COC(Br)C#N.O=C1[C@@H](Br)[C@H]1F

| product | reaction energy (kcal/mol) | kind |
|---|---|---|
| COC(Br)=C=N[C@@]1(O)[C@H](F)[C@@H]1Br | 0 | addition |
| CO[C@@H](Br)/C=N/OC1=C(F)[C@@H]1Br | 37 | addition |
| CO[C@@H](Br)C(=N)[C@]1(F)C(=O)[C@H]1Br | -18 | addition |